Addition: 10 computed examples (electronic energies, gas phase; relative to separate molecules; closed-shell steps only; ±0.8 kcal/mol)

reaction energy in kcal/mol
C#C/C(C)=N\O.C/C=C(\Br)ON | C#C[C@](C)(N=O)[C@@](Br)(CC)ON | -6.6
C=C(Cl)CN.CSC(N)C=N | CS/C(N)=C/NC(C)(Cl)CN | -27.4
C/N=C(\C)OC.CC1=NS1 | C=N[C@](C)(OC)[C@]1(C)NS1 | -13.7
C=C(Cl)CN.CSC(N)C=N | CSC(N)CNC/C(Cl)=C\N | -17.6
CN(C)C(=O)O.S=C1C(Br)=NN2SN12 | CN(C)C(=O)OC1(S)C(Br)=NN2SN21 | -3.9
C/C=C(\N)[SiH3].O=C(F)CF | C=C[C@](N)([SiH3])O[C@H](F)CF | +8.7
C=CNC(C)F.N#COCBr | C=CN(C(=N)OCBr)C(C)F | -25.9
C=C=NC(C)Br.NSCCCl | C/C(=N/C(C)Br)NSCCCl | -37.0
C/C(S)=C\C#N.OC/C(Br)=C\Br | CC(S)=C=C=N[C@H](Br)[C@H](Br)CO | +14.3
C1=NO[C@H]2C[C@@H]12.S=CO/C=N/Br | S=CO[C@H](NBr)[C@]12C[C@H]1C=NO2 | -24.2